Isomers by computed energy, kcal/mol (electronic energies, gas phase; best shapes found; from a machine-learned potential, ±0.8 kcal/mol)

C#CC/C=C\C=N/C(F)(F)F < C#CCC(F)/C=C\N=C(F)F < FC(F)(F)NC1C=C=CC=C1 < C=C1CC1C=C=NC(F)(F)F
0, 7, 8, 12

---

CC/N=C(/C)CPC < C=C(CPC)NCC < C=C([CH-]PC)[NH2+]CC
0, 2, 48